Reactions found by calculation (electronic energies, gas phase; reactants and products apart; closed-shell steps only; machine-learned potential)

reactant: CCCO/[CH:2]=C/C=[CH2:1]
product: CCCO[CH:2]1C=C[CH2:1]1
bonds: formed C1–C2
barrier: 41.1 ± 0.3 kcal/mol
reaction energy: +14.7 ± 0.3 kcal/mol

reactant: C=C/[CH:1]=C/[O:2][CH2:3][CH2:4]C
product: C=C[CH2:1]C=[O:2].C[CH:4]=[CH2:3]
bonds: broken O2–C3, C4–H5; formed C1–H5
barrier: 51.1 ± 0.4 kcal/mol
reaction energy: +13.5 ± 0.3 kcal/mol

reactant: C=C/[CH:1]=C/[O:2][CH2:3]CC
product: C=C[CH:1](C=[O:2])[CH2:3]CC
bonds: broken O2–C3; formed C1–C3
barrier: 62.3 ± 2.0 kcal/mol
reaction energy: -10.4 ± 0.3 kcal/mol

---

reactant: ClC(Br)C[OH:3].N[O:1][C:2]1=NCC1
product: ClC(Br)C[O:3][C:2]1=NCC1.N[OH:1]
bonds: broken O1–C2, O3–H4; formed O1–H4, C2–O3
barrier: 54.5 ± 0.8 kcal/mol
reaction energy: +1.1 ± 0.8 kcal/mol

reactant: ClC(Br)C[OH:3].NO[C:1]1=NC[CH2:2]1
product: NO/[C:1](=N/C[CH3:2])[O:3]CC(Cl)Br
bonds: broken C1–C2, O3–H4; formed C1–O3, C2–H4
barrier: 81.7 ± 0.8 kcal/mol
reaction energy: -25.0 ± 0.8 kcal/mol

---

reactant: C=C1[Si@:1](C)([BH2-][C@H](P)C(C)=[OH+:3])[CH2:2]1
product: C=C([Si@:1]1(C)[BH2-][C@H](P)C(C)=[O+:3]1)[CH3:2]
bonds: broken Si1–C2, O3–H4; formed Si1–O3, C2–H4
barrier: 7.9 ± 0.8 kcal/mol
reaction energy: -59.1 ± 0.8 kcal/mol